Computed reactions and their energies (electronic energies, gas phase; products apart; closed-shell steps only; machine-learned potential)

Reactant: CCC(Br)c1ccc(C(F)(F)F)cc1
Product: Br.C/C=C/c1ccc(C(F)(F)F)cc1
Reaction energy: +0.77 ± 0.04 eV

Reactant: CP(C)C(Br)CC[N+](=O)[O-]
Product: C=CC(Br)P(C)C.O=NO
Reaction energy: +0.87 ± 0.03 eV

Reactant: CP(C)C(Br)CC[N+](=O)[O-]
Product: Br.CP(C)/C=C/C=[N+](/[O-])O
Reaction energy: +1.29 ± 0.03 eV

Reactant: CP(C)C(Br)CC[N+](=O)[O-]
Product: CP(C)C(Br)CCON=O
Reaction energy: +0.10 ± 0.03 eV

Reactant: CC#CCCCBr
Product: Br.C=CCC#CC
Reaction energy: +0.97 ± 0.02 eV

Reactant: CC#CCCCBr
Product: C=C=CC.C=CBr
Reaction energy: +1.33 ± 0.02 eV

Reactant: CC#CCCCBr
Product: C=C.CC#CCBr
Reaction energy: +1.29 ± 0.02 eV

Reactant: CP(C)CCC(Br)C=O
Product: Br.CP(C)C/C=C\C=O
Reaction energy: +0.76 ± 0.03 eV

Reactant: CP(C)CCC(Br)C=O
Product: CP(C)CC/C(Br)=C\O
Reaction energy: +0.41 ± 0.03 eV

Reactant: CP(C)CCC(Br)C=O
Product: C=O.CP(C)C/C=C/Br
Reaction energy: +1.36 ± 0.03 eV

Reactant: CP(C)CCC(Br)C=O
Product: C=O.CP(C)C/C=C\Br
Reaction energy: +1.31 ± 0.03 eV

Reactant: CP(C)CCC(Br)C=O
Product: C=PC.CCC(Br)C=O
Reaction energy: +1.29 ± 0.03 eV

Reactant: OCCCCCBr
Product: Br.C=CCCCO
Reaction energy: +0.91 ± 0.02 eV

Reactant: OCCCCCBr
Product: C=CCCCBr.O
Reaction energy: +0.48 ± 0.02 eV

Reactant: OCCCCCBr
Product: C=CCCBr.CO
Reaction energy: +1.15 ± 0.02 eV

Reactant: OCCCCCBr
Product: O=CCCCCBr.[H][H]
Reaction energy: +1.01 ± 0.02 eV

Reactant: OCCCCCBr
Product: C=O.CCCCBr
Reaction energy: +0.79 ± 0.02 eV

Reactant: OCCCCCBr
Product: BrC1CCCC1.O
Reaction energy: -0.25 ± 0.02 eV

Reactant: NC(=O)CCCBr
Product: N=C(O)CCCBr
Reaction energy: +0.51 ± 0.02 eV

Reactant: NC(=O)CCCBr
Product: CC(Br)CC(N)=O
Reaction energy: -0.04 ± 0.02 eV

Reactant: NC(=O)CCCBr
Product: C=C(N)O.C=CBr
Reaction energy: +2.24 ± 0.02 eV

Reactant: NC(=O)CCCBr
Product: N[C@]1(O)CC[C@@H]1Br
Reaction energy: +1.19 ± 0.02 eV

Reactant: NC(=O)CCCBr
Product: CCCBr.N=C=O
Reaction energy: +0.74 ± 0.02 eV

Reactant: CP(C)CC[C@H](Br)[C@@H]1CO1
Product: CP(C)CCC(Br)CC=O
Reaction energy: -0.93 ± 0.03 eV

Reactant: CP(C)CC[C@H](Br)[C@@H]1CO1
Product: CC(=O)C(Br)CCP(C)C
Reaction energy: -1.21 ± 0.03 eV

Reactant: O=CCCCBr
Product: Br.C=CCC=O
Reaction energy: +1.00 ± 0.02 eV

Reactant: O=CCCCBr
Product: BrC1CCCO1
Reaction energy: -0.04 ± 0.02 eV

Reactant: O=CCCCBr
Product: C=CBr.C=CO
Reaction energy: +1.57 ± 0.02 eV

Reactant: O=CCCCBr
Product: CC(Br)CC=O
Reaction energy: -0.03 ± 0.02 eV

Reactant: O=CCCCBr
Product: O/C=C/CCBr
Reaction energy: +0.40 ± 0.02 eV

Reactant: O=CCCCBr
Product: CCCC(=O)Br
Reaction energy: -0.45 ± 0.02 eV

Reactant: O=CCCCBr
Product: C=CCBr.C=O
Reaction energy: +1.43 ± 0.02 eV

Reactant: O=CCCCBr
Product: C=C=O.CCBr
Reaction energy: +0.94 ± 0.02 eV

Reactant: O=CCCCBr
Product: O[C@H]1CC[C@@H]1Br
Reaction energy: +0.52 ± 0.02 eV

Reactant: O=CCCCBr
Product: C=CC=O.CBr
Reaction energy: +1.04 ± 0.02 eV